Isomers by computed energy, kJ/mol (gas phase, no zero-point energy; best shapes found; machine-learned potential)

isomer,energy
CCC(S)OOC(=O)NC,0
CC[C@@H]1OO[C@@](O)(NC)S1,52 ± 3
CCC(S)OO/C(O)=N\C,92 ± 3

isomer,energy
CSC1=NC(=O)C(C)CC1=O,0
CSC(=N)C1=CC(C)C(=O)O1,19 ± 3
CSC1=N[C@@]12C[C@H](C)C(=O)O2,99 ± 3
CSC1=NC/1=C/C(C)C(=O)O,182 ± 3
CSC1=NC/1=C\C(C)C(=O)O,186 ± 3
C=[S+]/C([NH-])=C1/CC(C)C(=O)O1,231 ± 9

isomer,energy
C[C@@H]1CC(=O)[C@@H](C)CN1,0
C/C=N/CC(C)C(C)=O,50 ± 3
C=C1O[C@@H](C)NC[C@@H]1C,64 ± 3
C/C=N\CC(C)C(C)=O,68 ± 3
C#C[C@@H](C)CN[C@H](C)O,187 ± 3

isomer,energy
CC(=N)O/C(C)=N/SSN,0
CC1=[N+]([S-])NSC(C)(N)O1,133 ± 3
C[C@@]12O[C@@](C)(N)SNN1S2,176 ± 3
CC(=N)OC1(C)SN1NS,205 ± 3
CC1(S)OC(C)(N)S2=NN21,287 ± 3

isomer,energy
C/C=C(CCC)\C(C)=C\F,0
CCCC1=C(C)[C@@H](F)[C@H]1C,3 ± 3
CCC=C=C(C)C(F)CC,37 ± 3

isomer,energy
CO/C=C(\OC)C(N)=O,0
CO/C=C(\OC)C(=N)O,52 ± 3
CO/C=C(\[O-])C(=[NH2+])OC,122 ± 3
COCC1(OC)OC1=N,151 ± 3
COC1=C(N)OC1OC,164 ± 3

isomer,energy
CNC(S)=C=C(F)OC,0
CNC(=C=C(F)S)OC,21 ± 3
CNC(S)(C#CF)OC,101 ± 3
C[NH2+]C([S-])(C#CF)OC,153 ± 3

isomer,energy
C/C=C(\N)C(=N)C(C)=C=O,0
C/C=C(/N)C(=N)C(C)=C=O,10 ± 3
CC#COC(C)C(N)=C=N,241 ± 3
CC#CO[C@@H](C)[C@]1(N)C=N1,288 ± 3

isomer,energy
CC1OC(=N)CC1(F)F,0
CC(=O)C(F)(F)CC=N,51 ± 3
CC1ON=CCC1(F)F,162 ± 3
C[C@@H]1ON=C[C@@H](F)[C@H]1F,215 ± 3
C=CC(F)(F)CCN=O,278 ± 3
CC1ON[C]CC1(F)F,303 ± 3

isomer,energy
O=C1CN[C@@H]2CC=C2[C@H]1O,0
C=C1ON[C@@H]2CC=C2[C@H]1O,201 ± 3
C=C(C=O)ONC1C=CC1,209 ± 3
C=CONC1C=C/C1=C/O,239 ± 3